Addition, calculated barrier and reaction energy (electronic energies, gas phase; relative to separate molecules; closed-shell steps only)

(barrier, reaction energy; kcal/mol)
CC1C=[S+][BH2-]C1.NC1(Br)C=CC1 → C[C@H]1CBS[C@@H]1[C@H]1CC[C@]1(N)Br: 14 ± 1, -70 ± 1
C=C=CC(C)=S.N/C=C(\O)PCl → C=C[C@H](C(C)=S)[C@@H](N)/C(O)=P/Cl: 14 ± 1, -31 ± 1
C#C/C=C/S.OC1SC=C1S → C#C[C@H](C=S)[C@]1(S)CS[C@H]1O: 20 ± 1, -24 ± 1
C=CC(=O)CC(N)=O.[CH2-][S+](C)C → [CH2-]C(C[S+](C)C)C(=O)CC(N)=O: 25 ± 1, 11 ± 1
O=CC(=O)CO.[SiH3]C1=CCO1 → O=C(CO)[C@H](O)[C@]1([SiH3])C=CO1: 28 ± 1, -22 ± 1
C=C1C=NC1.PC1C=CC1 → C=C1CN[C@H]1[C@H]1C=C(P)C1: 30 ± 1, -23 ± 1
C=C=CC(C)=S.N/C=C(\O)PCl → C#C[C@H](C(C)=S)[C@@H](N)[C@H](O)PCl: 33 ± 1, -8 ± 1
C=C(C)C(N)=S.OC1CC1=S → C=C(C)[C@](N)(S)O[C@@H]1CC1=S: 39 ± 1, 3 ± 1
CSC(=N)NN.N/C=C(/F)P1NO1 → CS/C(=N\N)NC(F)(CN)P1NO1: 40 ± 1, -17 ± 1
CCCC(=S)S.SB1CC1 → CCCC(S)(S)SB1CC1: 42 ± 2, -10 ± 1
C=CCC(C)=N.N[C@@H]1C[C@@H](Br)C1 → C=CC[C@](C)(N)N[C@@H]1C[C@@H](Br)C1: 45 ± 1, -13 ± 1
C=NOC(C)O.[PH2]#[N+]/C=C/[S-] → CC(O)ON(C)SC=C=NP: 47 ± 1, 1 ± 1
CC1C=C(F)C1.N=COCC=O → C[C@H]1C[C@@H](F)[C@@H]1O/C=C\OC=N: 48 ± 1, -13 ± 1
F[C@H]1C[C@H]2O[C@@H]12.NC(=O)/C=C/Cl → N/C(O)=C/[C@@H](Cl)[C@@]12C[C@H](F)[C@@H]1O2: 50 ± 1, -9 ± 1
CC(=O)CC#N.N#CC1NS1 → CC(=O)C[C]NC1(C#N)NS1: 76 ± 1, 34 ± 1